Addition, calculated barrier and reaction energy (gas phase, electronic energies; relative to separate molecules; closed-shell steps only; ±0.8 kcal/mol)

(barrier, reaction energy; kcal/mol)
- NC1=CCN1.O=N/C(S)=C/F → N=C1NC[C@@H]1[C@H](F)/C(S)=N\O: 7.7, -52.3
- CC1OC=CS1.CNC#CCO → CN=C=C(CO)[C@@H]1CS[C@H](C)O1: 24.0, -38.6
- CSC=S.N/C=C/CBr → CSCSC(C=N)CBr: 24.4, -10.6
- C=C(N)C(=C)F.C=CCSP → C=C(F)C(=N)CC(C)CSP: 40.2, -25.9
- C=C1COC1N.C=C1SOC1C → C[C@@H]1OS[C@@]1(C)CC1=CO[C@H]1N: 41.3, -26.2
- C=C1CPC1=S.CCC1(O)CO1 → CC[C@@]1(OC[C@@H]2CPC2=S)CO1: 44.7, -11.5
- C=C(O)C[SiH3].N=C=C=CC=O → C=C(O)C[SiH2]O/C=C/C=C=N: 52.0, -59.4
- C=C=S.N=C1CC(Cl)C1 → S=CCNC1=CC(Cl)C1: 52.2, -15.8
- C=C(N)SC.C=CNSNC → C=C(NC(C)NSNC)SC: 52.5, -15.7
- C=C(C)C=C=O.CC1(Br)N=CS1 → CC(C)=CC(=O)C1=NC(C)(Br)S1: 60.7, -31.9